Retro-[2+2] cycloaddition: 8 computed examples (gas phase, electronic energies; products apart; closed-shell steps only; machine-learned potential)

(barrier, reaction energy; kJ/mol)
- FC12O[C]N1S2 → FC1=NS1.[C-]#[O+]: 77 ± 2, -225 ± 2
- C/C=C(/C=N/C1ONS1)CC → C/C=C(/C=N/C=O)CC.N=S: 105 ± 3, -96 ± 9
- CO[C@@]1(BO)C[C@H](N)S1 → C=CN.COC(=S)BO: 164 ± 3, 47 ± 3
- C/N=C1\O[C@@H](C)[C@@]1(C)N → C/C=C(/C)N.CN=C=O: 204 ± 3, -15 ± 3
- C/N=C1\CC(O)N1C → C=CO.CN=C=NC: 240 ± 2, 102 ± 2
- C1CC(C2CC2)N1 → C=CC1CC1.C=N: 248 ± 9, 62 ± 2
- CC(C)(C)C1CCN1 → C=CC(C)(C)C.C=N: 250 ± 9, 67 ± 2
- CC1CCN1C(C)(C)N → C=CC.C=NC(C)(C)N: 272 ± 9, 65 ± 3